Lowest calculated barriers found (electronic energies, gas phase; relative to separate molecules; ±9 kJ/mol)

N#CO.O=C1CC=C=N1
→ O=C=NC1(O)CC=C=N1: ΔE -114 kJ/mol, barrier 37 kJ/mol